Loss of ethylene, calculated reaction energy and barrier (gas phase, electronic energies; products apart; closed-shell steps only)

reaction energy, barrier in kJ/mol
CC/N=C(/CF)OCF → C=C.N=C(CF)OCF: 72 ± 3, 328 ± 3
C=C=C(CC)C(O)C#CC → C=C.CC#CC(O)C#CC: 119 ± 2, 246 ± 2
CCC(/C=C/CN)CF → C=C.NCC/C=C\CF: 117 ± 3, 267 ± 3
CCC(C)(Cl)/C(C)=C(/C)P → C/C(Cl)=C(/C)C(C)P.C=C: 92 ± 3, 247 ± 3
C=C(C#COCC)C(O)S → C=C.C=C(C=C=O)C(O)S: -50 ± 3, 142 ± 3
C=C(C)C(N)(C=O)CC → C=C.CC(C)=C(N)C=O: 70 ± 3, 217 ± 3
CCP(C)C(C)=C=O → C/P=C(/C)C=O.C=C: 135 ± 2, 252 ± 2
C=COC/C(=C\C)C(C)NC → C/C=C(\C=O)C(C)NC.C=C: 23 ± 3, 431 ± 4
CCC/C(=C/CF)C(C)C → C=C.C=C(CCF)C(C)C: 102 ± 3, 246 ± 3
CCC(=C=S)CSCO → C=C.OCSCC#CS: 177 ± 3, 261 ± 3